Isomers, calculated energies in kJ/mol (gas phase, no zero-point energy; best shapes found; ±2 kJ/mol)

CC1CNC(C)(C)S1  0
CC1(C)NCCCS1  5
CC(C)=NCC(C)S  50
C=C(C)NCC(C)S  63
C/C=C/NC(C)(C)S  68
C=NC(C)(C)SCC  80
C=CCNC(C)(C)S  94
C[C-]1C[NH2+]C(C)(C)S1  296

C=CC1=C(N=N)C=NC1  0
N=NC12C=NCC1=CC2  143
NN1[C@@H]2N=CC3=CC[C@]321  219